Calculated reactions, lowest barriers found (electronic energies, gas phase; relative to separate molecules; products apart, ions in contact; closed-shell steps only)

COC[SiH2]C(=N)O
  COC[SiH2]C(N)=O   activation energy 35.4 ± 0.5 kcal/mol   energy change -9.1 ± 0.5 kcal/mol  ([1,3] hydrogen shift)
  COC[SiH2]O.[C-]#[NH+]   activation energy 38.6 ± 0.5 kcal/mol   energy change 1.8 ± 0.5 kcal/mol
  COC[SiH2]C#N.O   activation energy 60.6 ± 0.5 kcal/mol   energy change -1.4 ± 0.5 kcal/mol  (loss of water)
  COC/[SiH]=C(\N)O   activation energy 61.9 ± 0.5 kcal/mol   energy change 30.1 ± 0.5 kcal/mol  ([1,3] hydrogen shift)
  COC[SiH]1OC1=N.[H][H]   activation energy 71.9 ± 0.5 kcal/mol   energy change 31.9 ± 0.5 kcal/mol  (loss of hydrogen)
  COC[SiH2]/N=C/O   activation energy 87.5 ± 2.1 kcal/mol   energy change -14.3 ± 0.5 kcal/mol

* * *

CN1C(=C=O)[C@@]2(O)CON[C@@H]12
  CN(C=C=O)C1NOCC1=O   activation energy 54.6 ± 0.8 kcal/mol   energy change -8.8 ± 0.8 kcal/mol
  CNC(=C=O)C1(O)C=NOC1   activation energy 54.8 ± 0.8 kcal/mol   energy change -17.9 ± 0.8 kcal/mol
  C=N[C@@H]1NOC[C@]1(O)C#CO   activation energy 64.6 ± 0.8 kcal/mol   energy change 16.6 ± 0.8 kcal/mol
  CN1CNOCC(=O)C1=C=O   activation energy 80.4 ± 0.8 kcal/mol   energy change -17.1 ± 0.8 kcal/mol
  CONC1C(=O)C(=C=O)N1C   activation energy 89.9 ± 2.1 kcal/mol   energy change 4.1 ± 0.8 kcal/mol

* * *

C=N[C@@H](CO)NO[C@H](Cl)CO
  C/N=C/NOC(Cl)CO.C=O   activation energy 52.5 ± 0.8 kcal/mol   energy change 11.2 ± 0.8 kcal/mol  (loss of formaldehyde)
  OC[C@@H](Cl)ON[C@@H]1COCN1   activation energy 61.6 ± 0.8 kcal/mol   energy change -6.9 ± 0.8 kcal/mol
  C=NC(=N)CO.OCC(O)Cl   activation energy 63.1 ± 0.8 kcal/mol   energy change -27.8 ± 0.8 kcal/mol
  C=N[C@@H](NCO)O[C@H](Cl)CO   activation energy 69.7 ± 0.8 kcal/mol   energy change -34.3 ± 0.8 kcal/mol
  C=NC(=C)NOC(Cl)CO.O   activation energy 71.2 ± 0.8 kcal/mol   energy change 12.7 ± 0.8 kcal/mol  (loss of water)

* * *

C/N=C1/CC(S)OOS1
  C/N=C(/CC([O-])S)[S+]=O   activation energy 10.2 ± 2.1 kcal/mol   energy change -0.6 ± 2.1 kcal/mol  (ring opening)

* * *

C=CNCS.ON(O)CBr
  CC(NCS)ON(O)CBr   activation energy 24.1 ± 0.8 kcal/mol   energy change -19.1 ± 0.7 kcal/mol  (addition)
  ON(CBr)OCCNCS   activation energy 55.6 ± 0.7 kcal/mol   energy change -9.8 ± 0.7 kcal/mol  (addition)

* * *

C/N=C\C(C=O)C(C)C
  C=N/C=C/C(C)C.C=O   activation energy 62.8 ± 0.6 kcal/mol   energy change 25.7 ± 0.6 kcal/mol  (loss of formaldehyde)
  C=N/C=C\C(C)C.C=O   activation energy 67.9 ± 0.6 kcal/mol   energy change 25.8 ± 0.6 kcal/mol  (loss of formaldehyde)
  C=N/C=C/C=O.CCC   activation energy 70.6 ± 2.1 kcal/mol   energy change 17.2 ± 0.6 kcal/mol
  CN[C]C(C=O)C(C)C   activation energy 80.9 ± 0.6 kcal/mol   energy change 30.3 ± 0.6 kcal/mol  ([1,2] hydrogen shift)

* * *

N[C@@H]1[SiH2][C@@H]1Cl.O=C(O)C1OS1
  N/C=C\Cl.O=C(O)C1O[SiH2]S1   activation energy 15.3 ± 2.1 kcal/mol   energy change -93.9 ± 0.8 kcal/mol
  N[C@H]1[C@@H](Cl)[Si@H]1O[C@@H](O)[C@@H]1OS1   activation energy 29.1 ± 0.8 kcal/mol   energy change -35.9 ± 0.8 kcal/mol  (addition)

* * *

CNC1(O)CC=NCC1
  CN.O=C1CC=NCC1   activation energy 38.3 ± 0.6 kcal/mol   energy change 11.8 ± 0.6 kcal/mol  (loss of methylamine)
  C/N=C1\CC=NCC1.O   activation energy 49.1 ± 0.6 kcal/mol   energy change 11.7 ± 0.6 kcal/mol  (loss of water)
  CNC1=CCN=CC1.O   activation energy 54.8 ± 0.6 kcal/mol   energy change 11.7 ± 0.6 kcal/mol  (loss of water)
  C/C=N\CCC(=O)NC   activation energy 55.0 ± 0.7 kcal/mol   energy change -8.8 ± 0.6 kcal/mol
  CN[C@@]12CCN[C@@H](C1)O2   activation energy 67.4 ± 0.6 kcal/mol   energy change 12.1 ± 0.6 kcal/mol
  CN1[C@@H]2C[C@@]1(O)CCN2   activation energy 70.6 ± 0.6 kcal/mol   energy change 11.6 ± 0.6 kcal/mol
  CN.OC1=CCN=CC1   activation energy 72.0 ± 0.7 kcal/mol   energy change 19.5 ± 0.6 kcal/mol  (loss of methylamine)
  CC/N=C\CC(=O)NC   activation energy 77.9 ± 0.6 kcal/mol   energy change -4.8 ± 0.6 kcal/mol

* * *

N#CCC(/C=C\[O-])C(F)(F)F
  O=C[C@@H]1C[C@H]1C(F)(F)F.[C-]#N   activation energy 45.2 ± 0.8 kcal/mol   energy change 22.8 ± 0.8 kcal/mol  (loss of cyanide)
  C/C(=C\C=O)C(F)(F)F.[C-]#N   activation energy 77.0 ± 0.8 kcal/mol   energy change 22.7 ± 0.8 kcal/mol  (loss of cyanide)

* * *

C/C=N/O/C(=C\Cl)OCO
  CC#N.O=C(CCl)OCO   activation energy 11.4 ± 0.7 kcal/mol   energy change -61.9 ± 0.7 kcal/mol

* * *

C/C=C(/CCl)OC(C)F
  C=CF.CCC(=O)CCl   activation energy 55.5 ± 0.6 kcal/mol   energy change 15.3 ± 0.6 kcal/mol
  C/C=C/CCl.CC(=O)F   activation energy 94.4 ± 0.6 kcal/mol   energy change -4.4 ± 0.6 kcal/mol

* * *

CC1=CSC(Cl)SN1
  CC(=N)C=S.S=CCl   activation energy 35.6 ± 0.6 kcal/mol   energy change 25.2 ± 0.6 kcal/mol  (retro-[4+2] cycloaddition)
  C/C([NH-])=C/[S+]1SC1Cl   activation energy 43.6 ± 2.1 kcal/mol   energy change 30.1 ± 0.6 kcal/mol  ([1,4] shift of a group)
  Cc1c[s+](Cl)[cH-]s[nH]1   activation energy 43.9 ± 0.6 kcal/mol   energy change 26.8 ± 0.6 kcal/mol  ([1,2] shift of a group)
  CC(=N)C(Cl)SC=S   activation energy 53.1 ± 0.6 kcal/mol   energy change 2.2 ± 0.6 kcal/mol
  CC(=N)CSC(=S)Cl   activation energy 67.2 ± 0.6 kcal/mol   energy change -3.8 ± 0.6 kcal/mol